Calculated reactions, lowest barriers found (gas phase, no zero-point energy; reactants and products apart; closed-shell steps only)

# CC1(C)C=NC=C1O
* CC1=C(O)C=NC1C, activation energy 42 ± 1 kcal/mol, ΔE -6 ± 1 kcal/mol  ([1,5] shift of a group)
* CC1=CN=CC1(C)O, activation energy 46 ± 1 kcal/mol, ΔE 2 ± 1 kcal/mol  ([1,5] shift of a group)
* CC1(C)C=NCC1=O, activation energy 67 ± 1 kcal/mol, ΔE -10 ± 1 kcal/mol
* C[C@@]12CN=C[C@]1(O)C2, activation energy 72 ± 1 kcal/mol, ΔE 11 ± 1 kcal/mol
* C[C@@]12C[C@@H]1N=C[C@H]2O, activation energy 79 ± 1 kcal/mol, ΔE 11 ± 1 kcal/mol
* CC(C)/C=N\C=C=O, activation energy 87 ± 1 kcal/mol, ΔE 16 ± 1 kcal/mol


# NC1(C=O)OBNO1
* NC(=O)C1OBNO1, activation energy 19 ± 1 kcal/mol, ΔE -13 ± 1 kcal/mol
* NB=O.NC(=O)C=O, activation energy 44 ± 1 kcal/mol, ΔE -48 ± 1 kcal/mol
* N=C(C=O)OBNO, activation energy 46 ± 1 kcal/mol, ΔE 6 ± 1 kcal/mol
* N[C]ONBO.[C-]#[O+], activation energy 50 ± 1 kcal/mol, ΔE 26 ± 1 kcal/mol  (loss of carbon monoxide)
* N=C(C=O)ONBO, activation energy 51 ± 1 kcal/mol, ΔE 1 ± 1 kcal/mol
* NC1(C=O)O[BH-]=N[OH+]1, activation energy 60 ± 1 kcal/mol, ΔE 42 ± 1 kcal/mol


# C=C(CC)CC(O)OC
* C=C(C)CC.COC=O, activation energy 43 ± 1 kcal/mol, ΔE 0 ± 1 kcal/mol
* C=C(CC)CC=O.CO, activation energy 46 ± 1 kcal/mol, ΔE 15 ± 1 kcal/mol  (loss of methanol)
* C=C(/C=C\OC)CC.O, activation energy 68 ± 1 kcal/mol, ΔE 17 ± 1 kcal/mol  (loss of water)
* C=C(/C=C/O)CC.CO, activation energy 72 ± 1 kcal/mol, ΔE 19 ± 1 kcal/mol  (loss of methanol)


# O=NSC1CNCOC1
* N=O.S=C1CNCOC1, activation energy 48 ± 1 kcal/mol, ΔE 31 ± 2 kcal/mol
* C1=CNCOC1.ON=S, activation energy 56 ± 2 kcal/mol, ΔE 27 ± 1 kcal/mol
* C1=COCNC1.ON=S, activation energy 58 ± 1 kcal/mol, ΔE 26 ± 1 kcal/mol
* C=NCC(CO)SN=O, activation energy 64 ± 1 kcal/mol, ΔE 10 ± 1 kcal/mol
* O=NSCC1COCN1, activation energy 65 ± 1 kcal/mol, ΔE 4 ± 1 kcal/mol
* C=C(CNCO)SN=O, activation energy 74 ± 1 kcal/mol, ΔE 13 ± 1 kcal/mol


# C[BH-](C)[O+]1CC1C1CC1
* CB(C)OCCC1CC1, activation energy 34 ± 1 kcal/mol, ΔE -63 ± 1 kcal/mol
* CBOCC(C)C1CC1, activation energy 42 ± 1 kcal/mol, ΔE -55 ± 1 kcal/mol


# C/C=C\NC(N)(O)C(=O)ON
* CCC=N.N=C(O)C(=O)ON, activation energy 42 ± 1 kcal/mol, ΔE 10 ± 1 kcal/mol
* C[C@@H]1CN[C@@](N)(C(=O)ON)O1, activation energy 78 ± 1 kcal/mol, ΔE -7 ± 1 kcal/mol


# C=CN(C)PC.OSC1=CN1
* CPN(C)CCC1N=C1SO, activation energy 13 ± 1 kcal/mol, ΔE -53 ± 1 kcal/mol  (addition)
* CPN(C)[C@@H](C)[C@@H]1N=C1SO, activation energy 15 ± 1 kcal/mol, ΔE -56 ± 1 kcal/mol  (addition)


# CC[C@@H]1C(=O)[C@]1(P)Cl
* CC/C=C(/P)Cl.[C-]#[O+], activation energy 27 ± 1 kcal/mol, ΔE -19 ± 1 kcal/mol  (retro-[2+1] cycloaddition)